Computed reactions and their energies (electronic energies, gas phase; relative to separate molecules; products apart, ions in contact; machine-learned potential)

C/N=N/C(O)(F)F

| product | reaction energy (eV) |
|---|---|
| C/N=N/C(=O)F.F | 0.61 ± 0.02 |
| C=[NH+][N-]C(O)(F)F | 0.64 ± 0.02 |
| C=NNC(O)(F)F | -0.10 ± 0.02 |
| CN=N.O=C(F)F | 0.57 ± 0.02 |
| C=N/N=C(\O)F.F | 0.39 ± 0.02 |
| C=NN=C(F)F.O | 1.01 ± 0.02 |

---

CC(F)OCl.OC1OCS1

| product | reaction energy (eV) |
|---|---|
| CC([O-])F.OC1OC[S+]1Cl | 1.18 ± 0.09 |